Computed activation energies (electronic energies, gas phase)

Reactions of C/C(N)=C\C(=O)C(C)(C)F
1. CC1(N)C=C(C(C)(C)F)O1; barrier 143 ± 3 kJ/mol  (ring closure (ring of 4))
2. CC(=N)CC(=O)C(C)(C)F; barrier 254 ± 3 kJ/mol  ([1,3] hydrogen shift)
3. C/C(N)=C\[C@@]1(O)C[C@@]1(C)F; barrier 306 ± 3 kJ/mol
4. CC([NH3+])=C=C([O-])C(C)(C)F; barrier 315 ± 3 kJ/mol  ([1,3] hydrogen shift)
5. C=C([NH3+])/C=C(\[O-])C(C)(C)F; barrier 324 ± 3 kJ/mol  ([1,3] hydrogen shift)
6. CC(C)(F)C(=O)[C@@H]1C[C@H]1N; barrier 351 ± 9 kJ/mol
7. C=C(C)F.CC(N)C=C=O; barrier 353 ± 3 kJ/mol
8. C.CC(C)(F)C(=O)C=C=N; barrier 421 ± 3 kJ/mol  (loss of methane)